Isomers, calculated energies in kcal/mol (electronic energies, gas phase; best shapes found; ±0.6 kcal/mol)

| isomer | energy |
|---|---|
| CC#CCC(S)C#N | 0.0 |
| C#C/C(C)=N\C=C/S | 14.7 |
| C=C=C(C)N=C=CS | 30.1 |
| C=C/C(C)=N\C1=CS1 | 30.7 |
| C=C1[SH+]C=[C-]N=C1C | 65.8 |

---

| isomer | energy |
|---|---|
| CO[Si@@H](N)N[C@@H](C)C=O | 0.0 |
| CO[Si@@H](N)N[C@H](C)C=O | 0.5 |
| CON1[C@@H](C)CO[Si@@H]1N | 39.6 |
| CON1[SiH2]N[C@@H](O)[C@@H]1C | 77.9 |
| CON([SiH2]N)C(C)C=O | 79.6 |
| CON([SiH2]N)/C(C)=C/O | 85.7 |